Calculated reaction path (gas phase, electronic energies; ±0.7 kcal/mol)

C=CC(N=C=O)C(F)(F)F → N#COC/C=C/C(F)(F)F ([3,3] sigmatropic shift)

14
reactant, positions in Å
C 0.65 0.41 1.98
C -0.10 0.49 0.89
C 0.26 -0.19 -0.40
N -0.74 -1.13 -0.82
C -1.42 -1.91 -0.20
O -2.13 -2.70 0.29
C 0.43 0.82 -1.53
F -0.68 1.54 -1.73
F 1.42 1.67 -1.23
F 0.74 0.22 -2.67
H 1.59 -0.13 1.98
H 0.36 0.90 2.90
H -1.04 1.04 0.89
H 1.23 -0.69 -0.30

14
transition state, 47.2 kcal/mol above the reactant
C 0.00 -0.37 1.86
C -0.03 0.54 0.81
C 0.59 0.21 -0.37
N -0.71 -1.45 -1.14
C -1.02 -1.73 -0.02
O -1.19 -1.79 1.19
C 0.51 1.11 -1.57
F -0.70 1.65 -1.71
F 1.38 2.12 -1.41
F 0.83 0.48 -2.69
H 0.82 -1.07 1.93
H -0.55 -0.19 2.76
H -0.77 1.34 0.81
H 1.40 -0.51 -0.39

14
product, +25.8 kcal/mol relative to the reactant
C -0.27 -0.76 1.47
C -0.24 0.37 0.51
C 0.78 0.56 -0.32
N -1.19 -2.93 -0.88
C -1.28 -2.31 0.10
O -1.41 -1.64 1.20
C 0.84 1.69 -1.29
F -0.27 2.43 -1.29
F 1.86 2.51 -1.00
F 1.03 1.25 -2.53
H 0.64 -1.35 1.44
H -0.46 -0.42 2.49
H -1.10 1.04 0.49
H 1.64 -0.10 -0.34

Bond lengths, start to saddle to product (Å; atoms in order): C3–N4 1.44, 2.25, 4.04; C1–O6 4.51, 1.97, 1.46